Easiest reactions found, calculated (electronic energies, gas phase; products apart; closed-shell steps only)

C=CCC(C[Si](C)(C)C)C(=O)O

| product | barrier (kcal/mol) | reaction energy (kcal/mol) | kind |
|---|---|---|---|
| C[C@@H]1C[C@H](C[Si](C)(C)C)C(=O)O1 | 55.0 ± 0.8 | -12.2 ± 0.8 |  |
| C[Si](C)(C)CC1CCCOC1=O | 64.6 ± 0.8 | -4.9 ± 0.8 |  |
| C[Si](C)(C)CC1CC=CC1=O.O | 78.2 ± 0.8 | 9.6 ± 0.8 | loss of water |
| C=CCC(=C=O)C[Si](C)(C)C.O | 80.6 ± 0.8 | 38.8 ± 0.8 | loss of water |
| C=CCC(O)C[Si](C)(C)C.[C-]#[O+] | 103.6 ± 0.8 | 24.1 ± 0.8 | loss of carbon monoxide |

N#Cc1ccc(C(CC2CCC2)C(=O)O)cc1

| product | barrier (kcal/mol) | reaction energy (kcal/mol) | kind |
|---|---|---|---|
| C=C.C=CCC(C(=O)O)c1ccc(C#N)cc1 | 70.1 ± 2.3 | 23.1 ± 1.2 | retro-[2+2] cycloaddition |